Computed reactions, easiest found (electronic energies, gas phase; products apart; from a machine-learned potential, ±0.7 kcal/mol)

reactant: CC(=N)N(C)C(N)=C=N
product: C=C([NH-])N(C)C(=[NH2+])C=N
barrier: 38.4 kcal/mol
reaction energy: 16.2 kcal/mol

reactant: CC(=N)N(C)C(N)=C=N
product: C/N=C(/N)C=N.CC#N
barrier: 39.1 kcal/mol
reaction energy: -13.5 kcal/mol

reactant: CC(=N)N(C)C(N)=C=N
product: CC(=N)N(C)C(=N)C=N
barrier: 41.7 kcal/mol
reaction energy: -19.0 kcal/mol

reactant: CC(=N)N(C)C(N)=C=N
product: C/N=C(/C)N.N=C=C=N
barrier: 63.8 kcal/mol
reaction energy: 33.3 kcal/mol

reactant: CC(=N)N(C)C(N)=C=N
product: C=C(N)N(C)C(N)=C=N
barrier: 66.0 kcal/mol
reaction energy: 11.0 kcal/mol